Calculated reactions, lowest barriers found (gas phase, electronic energies; reactants and products apart; closed-shell steps only)

Reactant: NC(=O)C1NO1.O=C1N/C1=C\F
Product: N[C@](O)([C@H]1NO1)[C@H](F)C1=NC1=O
Barrier: 104 ± 4 kJ/mol
Reaction energy: -43 ± 4 kJ/mol

---

Reactant: CCC#CC1=CN1
Product: CCC=C=C1C=N1
Barrier: 273 ± 2 kJ/mol
Reaction energy: -74 ± 2 kJ/mol

---

Reactant: CC(=O)NC1CCOC1=O
Product: C/C(O)=N\C1CCOC1=O
Barrier: 209 ± 3 kJ/mol
Reaction energy: 56 ± 3 kJ/mol

Reactant: CC(=O)NC1CCOC1=O
Product: C=C(O)NC1CCOC1=O
Barrier: 300 ± 3 kJ/mol
Reaction energy: 110 ± 3 kJ/mol

Reactant: CC(=O)NC1CCOC1=O
Product: C/C=C/NC(C)=O.O=C=O
Barrier: 336 ± 3 kJ/mol
Reaction energy: -3 ± 3 kJ/mol

Reactant: CC(=O)NC1CCOC1=O
Product: CC(=O)NC(C=O)CC=O
Barrier: 359 ± 3 kJ/mol
Reaction energy: 85 ± 3 kJ/mol

Reactant: CC(=O)NC1CCOC1=O
Product: C.O=C=NC1CCOC1=O
Barrier: 372 ± 3 kJ/mol
Reaction energy: 78 ± 3 kJ/mol

Reactant: CC(=O)NC1CCOC1=O
Product: CCOC(=O)/C=N\C(C)=O
Barrier: 445 ± 3 kJ/mol
Reaction energy: 106 ± 3 kJ/mol

---

Reactant: C#C[C@H]1C(=O)OC[C@H]1c1cccs1
Product: O=C1C=C=CC2C=CS/C2=C/CO1
Barrier: 168 ± 4 kJ/mol
Reaction energy: 88 ± 4 kJ/mol

Reactant: C#C[C@H]1C(=O)OC[C@H]1c1cccs1
Product: O=C1OC[C@@H]2[C@H]1C1=C[C@H]3C=C[C@]12S3
Barrier: 235 ± 4 kJ/mol
Reaction energy: 111 ± 4 kJ/mol

Reactant: C#C[C@H]1C(=O)OC[C@H]1c1cccs1
Product: C#CC(=C=O)C(CO)c1cccs1
Barrier: 315 ± 4 kJ/mol
Reaction energy: 118 ± 4 kJ/mol

Reactant: C#C[C@H]1C(=O)OC[C@H]1c1cccs1
Product: C#CC1=C(O)OCC1c1cccs1
Barrier: 316 ± 4 kJ/mol
Reaction energy: 60 ± 4 kJ/mol

Reactant: C#C[C@H]1C(=O)OC[C@H]1c1cccs1
Product: C#C[C@@H](C=O)[C@@H](C=O)c1cccs1
Barrier: 339 ± 4 kJ/mol
Reaction energy: 86 ± 4 kJ/mol

Reactant: C#C[C@H]1C(=O)OC[C@H]1c1cccs1
Product: c1csc(C2COc3occc32)c1
Barrier: 349 ± 4 kJ/mol
Reaction energy: -11 ± 4 kJ/mol

---

Reactant: O=C1OC[C@H](CO)[C@@H]1Cl
Product: O[C@@]12OC[C@@H](CO1)[C@@H]2Cl
Barrier: 242 ± 3 kJ/mol
Reaction energy: 44 ± 3 kJ/mol

Reactant: O=C1OC[C@H](CO)[C@@H]1Cl
Product: C=C1COC(=O)C1Cl.O
Barrier: 291 ± 3 kJ/mol
Reaction energy: 55 ± 3 kJ/mol

Reactant: O=C1OC[C@H](CO)[C@@H]1Cl
Product: O=C1CC(Cl)(CO)CO1
Barrier: 306 ± 3 kJ/mol
Reaction energy: -24 ± 3 kJ/mol

Reactant: O=C1OC[C@H](CO)[C@@H]1Cl
Product: O=C=C(Cl)C(CO)CO
Barrier: 329 ± 3 kJ/mol
Reaction energy: 149 ± 3 kJ/mol

Reactant: O=C1OC[C@H](CO)[C@@H]1Cl
Product: OCC1COC(O)=C1Cl
Barrier: 334 ± 3 kJ/mol
Reaction energy: 86 ± 3 kJ/mol

Reactant: O=C1OC[C@H](CO)[C@@H]1Cl
Product: O=C[C@@H](Cl)[C@H](C=O)CO
Barrier: 348 ± 3 kJ/mol
Reaction energy: 84 ± 3 kJ/mol

Reactant: O=C1OC[C@H](CO)[C@@H]1Cl
Product: O=C1OCC(CCl)CO1
Barrier: 377 ± 3 kJ/mol
Reaction energy: -7 ± 3 kJ/mol

---

Reactant: CC(C)(C)C#CC(F)CN
Product: C=N.CC(C)(C)C=C=CF
Barrier: 229 ± 3 kJ/mol
Reaction energy: 118 ± 3 kJ/mol

Reactant: CC(C)(C)C#CC(F)CN
Product: CC(C)(C)C#C/C=C/N.F
Barrier: 260 ± 3 kJ/mol
Reaction energy: 19 ± 3 kJ/mol

Reactant: CC(C)(C)C#CC(F)CN
Product: CC(C)(C)/C=C1/NCC1F
Barrier: 322 ± 3 kJ/mol
Reaction energy: -14 ± 3 kJ/mol

Reactant: CC(C)(C)C#CC(F)CN
Product: CC(C)(C)C1=CC(F)CN1
Barrier: 339 ± 9 kJ/mol
Reaction energy: -125 ± 3 kJ/mol

Reactant: CC(C)(C)C#CC(F)CN
Product: C#CC(F)CN.C=C(C)C
Barrier: 425 ± 3 kJ/mol
Reaction energy: 116 ± 3 kJ/mol

Reactant: CC(C)(C)C#CC(F)CN
Product: CC1(C)C/C1=C/C(F)CN
Barrier: 435 ± 3 kJ/mol
Reaction energy: 16 ± 3 kJ/mol

---

Reactant: CC(O)NNS.S=C1CCO1
Product: CC(O)N[NH+]([S-])C1(S)CCO1
Barrier: 100 ± 3 kJ/mol
Reaction energy: 3 ± 3 kJ/mol

Reactant: CC(O)NNS.S=C1CCO1
Product: CC(O)N(NS)C(=S)CCO
Barrier: 140 ± 3 kJ/mol
Reaction energy: -117 ± 3 kJ/mol

Reactant: CC(O)NNS.S=C1CCO1
Product: CC(O)NNSC(=S)CCO
Barrier: 159 ± 3 kJ/mol
Reaction energy: -109 ± 3 kJ/mol

---

Reactant: C=CC[C@H]1COC(=O)[C@H]1O
Product: C[C@@H]1C[C@H]2COC(=O)[C@H]2O1
Barrier: 232 ± 2 kJ/mol
Reaction energy: -43 ± 2 kJ/mol

Reactant: C=CC[C@H]1COC(=O)[C@H]1O
Product: C[C@H]1C[C@H]2COC(=O)[C@H]2O1
Barrier: 244 ± 2 kJ/mol
Reaction energy: -46 ± 2 kJ/mol

Reactant: C=CC[C@H]1COC(=O)[C@H]1O
Product: O=C1[C@H]2COC[C@H](C2)[C@@H]1O
Barrier: 277 ± 2 kJ/mol
Reaction energy: -1 ± 2 kJ/mol

Reactant: C=CC[C@H]1COC(=O)[C@H]1O
Product: O=C1OC[C@@H]2CCCO[C@H]12
Barrier: 305 ± 2 kJ/mol
Reaction energy: -47 ± 2 kJ/mol

Reactant: C=CC[C@H]1COC(=O)[C@H]1O
Product: C=CC[C@@H](C=O)[C@H](O)C=O
Barrier: 343 ± 2 kJ/mol
Reaction energy: 87 ± 2 kJ/mol

Reactant: C=CC[C@H]1COC(=O)[C@H]1O
Product: C=C1C[C@H]2CO[C@]1(O)[C@H]2O
Barrier: 356 ± 2 kJ/mol
Reaction energy: 51 ± 2 kJ/mol

Reactant: C=CC[C@H]1COC(=O)[C@H]1O
Product: C=CCCCOC(=O)C=O
Barrier: 401 ± 2 kJ/mol
Reaction energy: 53 ± 2 kJ/mol